Computed reactions and their energies (electronic energies, gas phase; products apart, ions in contact; closed-shell steps only; machine-learned potential, ±2 kJ/mol)

COCO/C(CCCl)=[S+]\C

| product | reaction energy (kJ/mol) |
|---|---|
| C[OH+]CO/C(=C/CCl)SC | 109 |
| C=O.CO/C(CCCl)=[S+]\C | 22 |
| C=[O+]C.COC(=S)CCCl | 138 |
| C.C/[S+]=C(/CCCl)OC=O | 9 |

C=CC1=C(F)C1OC

| product | reaction energy (kJ/mol) |
|---|---|
| C=CC1=CC1F.C=O | 14 |
| C=CC1C=C1F.C=O | 77 |
| C=CC1(OC)C=C1F | 17 |
| C[C@H]1CO[C@@H]2C(F)=C21 | 2 |
| C/C=C1C(F)=C/1OC | 43 |
| COC/C=C1C=C\1F | 51 |
| C=C=C1C=C1F.CO | 181 |

C=C(CC)C(=C)N=O

| product | reaction energy (kJ/mol) |
|---|---|
| CCC1=C(N=O)CC1 | 14 |
| C=C1CCN(O)C1=C | -76 |
| C/C=C1\CON=C1C | -134 |
| C=C(N=O)C1(C)CC1 | 22 |

C=CCC(CC)CCCC

| product | reaction energy (kJ/mol) |
|---|---|
| C=CC.CC/C=C/CCC | 86 |
| C/C=C/CCCC.C=CC | 85 |